Calculated relative energies of isomers, kcal/mol (electronic energies, gas phase; best shapes found; ±0.6 kcal/mol)

| isomer | energy |
|---|---|
| CC1=C[C@@H](C)N[C@@]1(C)Cl | 0.0 |
| C=C/C=C(/C)C(C)(N)Cl | 17.4 |
| C[C@](N)(Cl)[C@]1(C)C=CC1 | 25.1 |

| isomer | energy |
|---|---|
| C[C@@H]1CNO[C@@]1(F)CCl | 0.0 |
| C[C@@H]1CNO[C@]1(Cl)CF | 6.6 |
| C/C(CNO)=C(/F)CCl | 19.6 |
| CC(CNO)/C(F)=C/Cl | 20.6 |

| isomer | energy |
|---|---|
| COC/N=C(\C)O | 0.0 |
| CO/C(C)=N/CO | 0.2 |
| C=NC(C)(O)OC | 5.8 |

| isomer | energy |
|---|---|
| CCC1=S(=N)=C1C=O | 0.0 |
| CCC1=C=CONS1 | 15.0 |
| C#C/C(CC)=[S+]\N[O-] | 37.0 |